Computed reactions and their energies (electronic energies, gas phase; reactants and products apart; closed-shell steps only)

C=C[C:1](C#CO)([NH2:2])[O:3][SiH3]>>C=C[C:1](C#CO)=[NH:2].[SiH3][OH:3]
broken C1-O3, N2-H4; formed O3-H4
reaction energy 5.0 ± 0.6 kcal/mol

C=C[C:1](N)(C#C[OH:2])[O:3][SiH3]>>C=C[C:1](N)=C=C=[O:2].[SiH3][OH:3]
broken C1-O3, O2-H4; formed O3-H4
reaction energy -20.2 ± 0.6 kcal/mol

C=C[C:1]([NH2:2])([C:3]#[C:4]O)[O:5][SiH3:6]>>C=C[C:1](=[NH:2])/[C:3](=[CH:4]\O)[SiH2:6][OH:5]
broken C1-O5, N2-H7, Si6-H8; formed C3-Si6, C4-H8, O5-H7
reaction energy -62.8 ± 0.7 kcal/mol

NC(O[SiH3])([CH:2]=[CH2:1])[C:3]#C[OH:4]>>N[C@@]1(O[SiH3])[C@H:2]([CH3:1])[C:3]1=C=[O:4]
broken O4-H5; formed C1-H5, C2-C3
reaction energy -20.0 ± 0.6 kcal/mol

C=CC(N)(O[SiH3])[C:1]#C[OH:2]>>C=CC(N)(O[SiH3])[CH:1]=C=[O:2]
broken O2-H3; formed C1-H3
reaction energy -33.2 ± 0.7 kcal/mol

---

CC(C)(C)[C:1]1([CH3:2])C[N:3]1S>>CC(C)(C)[C:1](C[NH:3]S)=[CH2:2]
broken C1-N3, C2-H4; formed N3-H4
reaction energy -9.1 ± 0.6 kcal/mol

CC(C)(C)[C:1]1(C)[CH2:2][N:3]1S>>CC(C)(C)[CH:1](C)/[CH:2]=[N:3]\S
broken C1-N3, C2-H4; formed C1-H4
reaction energy -18.1 ± 0.6 kcal/mol

C[C:1](C)(C)[C:2]1(C)[CH2:3][N:4]1S>>C[C:1](C)(C)[CH2:3]/[C:2](C)=[N:4]/S
broken C1-C2, C3-N4; formed C1-C3
reaction energy -23.6 ± 0.6 kcal/mol

CC(C)(C)[C:1]1([CH3:2])[CH2:3][N:4]1S>>CC(C)(C)/[C:1]([CH2:3][CH3:2])=[N:4]\S
broken C1-C2, C3-N4; formed C2-C3
reaction energy -17.5 ± 0.6 kcal/mol

---

C[C@H]1C[C@](O)([O:1][CH2:2][SH:3])[C@@H]1S>>C[C@H]1CC(O)([OH:1])[C@@H]1S.[CH2:2]=[S:3]
broken O1-C2, S3-H4; formed O1-H4
reaction energy 14.4 ± 0.7 kcal/mol

C[C@H]1C[C@:1]([OH:2])([O:3]CS)[C@@H]1S>>C[C@H]1C[C:1](=[O:2])[C@@H]1S.SC[OH:3]
broken C1-O3, O2-H4; formed O3-H4
reaction energy 10.4 ± 0.7 kcal/mol

C[C@@H]1[C@@H](S)[C@@:2](O)([O:3]CS)[CH2:1]1>>C[C@@H]1[C@@H](S)[C:2](O)=[CH:1]1.SC[OH:3]
broken C1-H4, C2-O3; formed O3-H4
reaction energy 24.4 ± 0.7 kcal/mol

C[C@@H:1]1C[C@@](O)(OCS)[C@H:2]1[SH:3]>>C[CH2:1]CC(O)(OCS)[CH:2]=[S:3]
broken C1-C2, S3-H4; formed C1-H4
reaction energy 1.6 ± 0.7 kcal/mol

C[C@@H]1[C@@H](S)[C@:2](OCS)([OH:3])[CH2:1]1>>CC(C(S)[C:2](OCS)=[O:3])[CH3:1]
broken C1-C2, O3-H4; formed C1-H4
reaction energy -24.9 ± 0.7 kcal/mol

C[C@H:1]1C[C@](O)(OCS)[C@@H:2]1[SH:3]>>C[C:1]1=[CH:2]C(O)(OCS)C1.[SH2:3]
broken C1-H4, C2-S3; formed S3-H4
reaction energy 24.6 ± 0.7 kcal/mol

---

C=[C:3]=NC#[C:4]Cl.O[C:2](OCCl)=[CH2:1]>>C=[C:3]1N=C=[C:4](Cl)[C:2](O)(OCCl)[CH2:1]1
formed C1-C3, C2-C4
reaction energy -39.1 ± 0.9 kcal/mol

C=C=[N:3]C#[C:4]Cl.O[C:2](OCCl)=[CH2:1]>>C=C=[N+:3]1[C-]=[C:4](Cl)[CH2:1][C:2]1(O)OCCl
formed C1-C4, C2-N3
reaction energy -6.8 ± 0.8 kcal/mol

C=C=N[C:3]#[C:4]Cl.ClCOC(=[CH2:1])[OH:2]>>C=C=N/[CH:3]=[C:4](\Cl)[CH2:1]C(OCCl)=[O:2]
broken O2-H5; formed C1-C4, H5-C3
reaction energy -73.4 ± 0.8 kcal/mol

ClC#CN=[C:4]=[CH2:3].ClCOC(=[CH2:1])[OH:2]>>ClC#C/N=[CH:4]/[CH2:3][CH2:1]C(OCCl)=[O:2]
broken O2-H5; formed C1-C3, H5-C4
reaction energy -60.7 ± 0.8 kcal/mol

---

CCCOC[C:1]1(C)O[CH2:2]1>>CCCOC/[C:1](C)=[O+]\[CH2-:2]
broken C1-C2
reaction energy 46.4 ± 0.4 kcal/mol

CCCOC[C:1]1(C)[CH2:2][O:3]1>>CCCOC[CH:1](C)[CH:2]=[O:3]
broken C1-O3, C2-H4; formed C1-H4
reaction energy -19.2 ± 0.4 kcal/mol

CCCO[CH2:1][C:2]1(C)C[O:3]1>>CCCO/[CH:1]=[C:2](\C)C[OH:3]
broken C1-H4, C2-O3; formed O3-H4
reaction energy -11.5 ± 0.4 kcal/mol

CCCOC[C:1]1([CH3:2])C[O:3]1>>CCCOC[C:1](C[OH:3])=[CH2:2]
broken C1-O3, C2-H4; formed O3-H4
reaction energy -7.6 ± 0.4 kcal/mol

---

CCC(Cl)(C[C:1](=N)[O:2]C)S[NH2:3]>>CCC1(Cl)C[C:1](=N)[NH:3]S1.C[OH:2]
broken C1-O2, N3-H4; formed C1-N3, O2-H4
reaction energy 11.7 ± 0.8 kcal/mol

CCC(Cl)(C[C:1](=[NH:2])[O:3]C)SN>>CCC(Cl)(C[C:1]#[N:2])SN.C[OH:3]
broken C1-O3, N2-H4; formed O3-H4
reaction energy 12.9 ± 0.8 kcal/mol

CCC(Cl)(SN)[CH2:1]C(OC)=[NH:2]>>CCC(Cl)(SN)/[CH:1]=C(/OC)[NH2:2]
broken C1-H3; formed N2-H3
reaction energy 12.1 ± 0.8 kcal/mol

CCC(Cl)(SN)[CH2:1][C:2](=N)[O:3]C>>CCC(Cl)(SN)[CH:1]=[C:2]=N.C[OH:3]
broken C1-H4, C2-O3; formed O3-H4
reaction energy 39.8 ± 0.8 kcal/mol

CCC(Cl)(SN)[CH2:1][C:2](OC)=[NH:3]>>CCC(Cl)(SN)[CH3:1].CO[C:2]#[N:3]
broken C1-C2, N3-H4; formed C1-H4
reaction energy 26.4 ± 0.8 kcal/mol